Calculated relative energies of isomers, kJ/mol (gas phase, electronic energies; best shapes found; ±3 kJ/mol)

| isomer | energy |
|---|---|
| C=C/C(S)=C(\C)N | 0 |
| C=C/C(S)=C(/C)N | 9 |
| C/C=C(/S)C(C)=N | 13 |
| CC1(N)CCC1=S | 26 |
| C[C@@]1(N)C[C@@H]1C=S | 51 |
| CC1(N)CC=C1S | 56 |
| C[C@@]12CC[C@]1(S)N2 | 97 |
| C[C@@]1(N)C[C@@H]1[C]S | 228 |

---

| isomer | energy |
|---|---|
| CSC1=CCC=CN1CF | 0 |
| C=CC/C=C(\N=C\F)SC | 65 |
| CSC1=[N+](CF)[CH-]CC=C1 | 106 |
| CSC1=C[CH-]C=C[NH+]1CF | 172 |

---

| isomer | energy |
|---|---|
| CC(=O)C=C=C=S | 0 |
| C=C1C=C(C=S)O1 | 64 |
| CC1=CC(=C=S)O1 | 101 |

---

| isomer | energy |
|---|---|
| C/N=C(\N)[C@@H](C)[C@@H](F)NC | 0 |
| CN/C(N)=C(/C)C(F)NC | 52 |
| C[N-]/C([NH3+])=C(/C)C(F)NC | 239 |

---

| isomer | energy |
|---|---|
| N/C=N/C1=CCCN[SiH2]1 | 0 |
| N[C@@H]1N=C2[SiH2]NCC[C@H]21 | 77 |
| C=N[SiH2]C(=C\C)/N=C/N | 85 |
| N/C=N/[C-]1C=CC[NH2+][SiH2]1 | 192 |

---

| isomer | energy |
|---|---|
| CCC1(CC)CCCCB1N | 0 |
| CCC(=CCCCBN)CC | 96 |
| CCC(CC)CCCCB=N | 113 |